Hydrogen shift, calculated reaction energy and barrier (gas phase, no zero-point energy; closed-shell steps only; machine-learned potential)

reaction energy, barrier in kcal/mol
COCOCc1ccc(N)cc1 | COCOCC1=CCC(=N)C=C1 | 27 ± 1 | 81 ± 1
Nc1ccc(/C=C/CC=O)cc1 | N=C1C=CC(/C=C/CC=O)=CC1 | 27 ± 1 | 81 ± 1
O=C(Br)Cc1ccc(C(F)(F)F)cc1 | O=C(Br)/C=C1/C=CC(C(F)(F)F)=CC1 | 25 ± 1 | 90 ± 1
O=C1CN=C=C1Cl | [O-]C1=C[N+]#CC1Cl | 6 ± 2 | 63 ± 2
C1NSC2CNB2N1 | C1N=[B-]2NCC2S[NH2+]1 | 44 ± 1 | 60 ± 1
FCN1CC=CCC1S | FC[NH+]1CC=C[CH-]C1S | 54 ± 1 | 71 ± 1